Calculated reactions, lowest barriers found (electronic energies, gas phase; relative to separate molecules; products apart, ions in contact)

CCO/C(CC)=N/CN
* C=C.CCC(=O)NCN, barrier 2.12 ± 0.03 eV, reaction energy 0.12 ± 0.03 eV  (loss of ethylene)
* C=N/C(=C\C)OCC.N, barrier 2.40 ± 0.03 eV, reaction energy 1.05 ± 0.03 eV  (loss of ammonia)
* C=C.CC/C(O)=N\CN, barrier 3.14 ± 0.03 eV, reaction energy 0.77 ± 0.03 eV  (loss of ethylene)
* CC=C=NCN.CCO, barrier 3.62 ± 0.03 eV, reaction energy 1.55 ± 0.03 eV  (loss of ethanol)

C=C1C(C)N1N.CC(Cl)NCCl
* C=C1C(C)[N+]1(N)CNC(C)Cl.[Cl-], barrier 0.81 ± 0.04 eV, reaction energy -0.23 ± 0.04 eV  (substitution at carbon)

N[C@H]1C[C@@H](C=S)O1
* C=CN.O=CC=S, barrier 1.69 ± 0.02 eV, reaction energy 0.53 ± 0.02 eV  (retro-[2+2] cycloaddition)
* NS/C=C\CC=O, barrier 1.95 ± 0.02 eV, reaction energy -0.25 ± 0.02 eV
* C=CC=S.NC=O, barrier 2.26 ± 0.02 eV, reaction energy -0.40 ± 0.02 eV  (retro-[2+2] cycloaddition)
* NC1C/C(=C\S)O1, barrier 2.52 ± 0.02 eV, reaction energy -0.21 ± 0.02 eV  ([1,3] hydrogen shift)

C=COC(C)(S)C(=C)C
* C/C(S)=C(\C)CCC=O, barrier 1.24 ± 0.03 eV, reaction energy -0.78 ± 0.03 eV  ([3,3] sigmatropic shift)
* C/C(S)=C(/C)CCC=O, barrier 1.36 ± 0.03 eV, reaction energy -0.77 ± 0.03 eV  ([3,3] sigmatropic shift)
* C=C(C)C(C)=S.CC=O, barrier 1.39 ± 0.03 eV, reaction energy -0.06 ± 0.03 eV  (loss of acetaldehyde)
* C=C(C)C(=C)S.CC=O, barrier 1.87 ± 0.03 eV, reaction energy 0.18 ± 0.03 eV  (loss of acetaldehyde)
* C=C=O.CC(C)=C(C)S, barrier 2.08 ± 0.03 eV, reaction energy 0.14 ± 0.03 eV  (loss of ketene)
* C=C(C)C(=C)S.C=CO, barrier 2.53 ± 0.03 eV, reaction energy 0.58 ± 0.03 eV
* C=COC(=C)C(=C)C.S, barrier 2.57 ± 0.03 eV, reaction energy 0.72 ± 0.03 eV  (loss of hydrogen sulfide)

N=CC(O)OCCl
* N[C@H]1O[C@H]1OCCl, barrier 1.59 ± 0.02 eV, reaction energy 0.62 ± 0.02 eV
* N=CC=O.OCCl, barrier 2.22 ± 0.02 eV, reaction energy 0.68 ± 0.02 eV
* N/C=C/O.O=CCl, barrier 2.28 ± 0.02 eV, reaction energy 0.61 ± 0.02 eV
* Cl.OC1C=NCO1, barrier 2.58 ± 0.02 eV, reaction energy 0.13 ± 0.02 eV  (loss of hydrogen chloride)
* N/C=C(/O)OCCl, barrier 3.39 ± 0.02 eV, reaction energy 0.29 ± 0.02 eV  ([1,3] hydrogen shift)
* N=CC(=O)OCCl.[H][H], barrier 3.93 ± 0.02 eV, reaction energy 0.74 ± 0.02 eV  (loss of hydrogen)

N/C=C/C=C/O
* N[C@H]1C=C[C@@H]1O, barrier 1.58 ± 0.02 eV, reaction energy 0.73 ± 0.02 eV  (ring closure (ring of 4))
* N/C=C/CC=O, barrier 2.70 ± 0.02 eV, reaction energy -0.19 ± 0.02 eV  ([1,3] hydrogen shift)
* N=CC/C=C/O, barrier 2.96 ± 0.02 eV, reaction energy 0.10 ± 0.02 eV  ([1,3] hydrogen shift)
* C#C/C=C/N.O, barrier 3.53 ± 0.02 eV, reaction energy 1.16 ± 0.02 eV  (loss of water)
* N=C/C=C/CO, barrier 4.22 ± 0.02 eV, reaction energy 0.15 ± 0.02 eV  ([1,5] hydrogen shift)